Calculated reactions and barriers (electronic energies, gas phase; products apart; from a machine-learned potential)

C(#[N:1])[CH:2]1O[SiH2:3]1 → C1=[N:1][SiH2:3]O[CH:2]=1 ([1,3] shift of a group): broken C2–Si3; formed N1–Si3; energy change 1.22 ± 0.09 eV   barrier 1.82 ± 0.02 eV

C(#[N:1])[CH:2]1O[SiH2:3]1 → C(=[NH:1])=[CH:2][O+]=[SiH-:3] (rearrangement): broken C2–Si3, Si3–H4; formed N1–H4; energy change 1.33 ± 0.02 eV   barrier 2.68 ± 0.02 eV

N#C[CH:1]1[O:2][SiH2:3]1 → N#C[C:1](=[O:2])[SiH3:3] (rearrangement): broken C1–H4, O2–Si3; formed Si3–H4; energy change 0.42 ± 0.02 eV   barrier 2.72 ± 0.02 eV

CC[C@H]1CC[C@H]1C([NH2:1])=[O:2] → CC[C@H]1CC[C@H]1C(=[NH:1])[OH:2] ([1,3] hydrogen shift): broken N1–H3; formed O2–H3; energy change 0.51 ± 0.03 eV   barrier 1.95 ± 0.03 eV

C[CH2:1][C@H:2]1CC[C@H:3]1C(N)=[O:4] → C/[CH:1]=[CH:2]/CC/[CH:3]=C(/N)[OH:4] (rearrangement): broken C1–H5, C2–C3; formed O4–H5; energy change 0.82 ± 0.03 eV   barrier 2.31 ± 0.03 eV

CC[C@H]1CC[C@H:1]1[C:2](=O)[NH2:3] → CCC1CC[CH2:1]1.O=[C:2]=[NH:3] (loss of isocyanic acid): broken C1–C2, N3–H4; formed C1–H4; energy change 0.77 ± 0.03 eV   barrier 3.86 ± 0.03 eV

CC[C@H]1CC[C@H:1]1[C:2](=O)[NH2:3] → CC[C@H]1CC[C@H:1]1[NH2:3].[O+]#[C-:2] (loss of carbon monoxide): broken C1–C2, C2–N3; formed C1–N3; energy change 1.04 ± 0.03 eV   barrier 4.70 ± 0.03 eV